Calculated reaction energies (gas phase, electronic energies; ±0.6 kcal/mol)

product, reaction energy (kcal/mol)

CC[C@@H]1PN(C)[C@]1(C)O
CCC(PNC)C(C)=O	-7.2
CCCPN(C)C(C)=O	-17.9